Loss of ethylene, calculated (electronic energies, gas phase; products apart; closed-shell steps only; from a machine-learned potential)

(reaction energy, barrier; kJ/mol)
C=CC(N)(C#N)CN | C=C.N#CC(=N)CN | +98 ± 2 | 447 ± 2
C[SiH2]CCOC(C)C | C=C.C[SiH2]OC(C)C | -26 ± 2 | 164 ± 2
CCC(N)([SiH3])C#N | C=C.N=C=C(N)[SiH3] | +210 ± 2 | 283 ± 2
CCCC(N)(C#N)C(C)C | C=C.CC(C)C(C)(N)C#N | +108 ± 3 | 404 ± 9
CCSC(=S)NC | C=C.CNC(=S)S | +123 ± 2 | 205 ± 2
CCC(C)/C(C)=C\N=N | C/C=C(\C)CN=N.C=C | +130 ± 3 | 259 ± 3